[1,2] shift of a group, calculated (gas phase, no zero-point energy; closed-shell steps only)

(barrier, reaction energy; kcal/mol)
O=NC1(Cl)OCCC1=O>>O=[N+]1OCCC([O-])=C1Cl  61.1 ± 2.1  15.2 ± 0.6
CC1=CCNOC1(C)C>>CC1=CC[NH+]([O-])C1(C)C  61.2 ± 2.1  12.8 ± 0.6
CC(Br)CN1BS1>>CC(Br)C[BH-]1N=[S+]1  54.8 ± 0.6  18.1 ± 2.1
CP/C(CF)=N/N>>CPN(N)[C]CF  55.8 ± 0.5  36.7 ± 0.5
CO/C(P)=C1\CCS1>>C/[O+]=C(\P)C1([S-])CC1  53.6 ± 0.6  39.1 ± 0.6
CC([O-])(CBr)CC#N>>[C-]#[N+]CC(C)([O-])CBr  73.0 ± 0.6  23.8 ± 0.6
N[C@]12ON1CP[C@@H]2O>>NC12C=[PH](O)CN1O2  65.4 ± 0.6  0.5 ± 0.6
CPON(C)C(N)(O)SN>>CN([PH](C)=O)C(N)(O)SN  29.4 ± 2.1  -63.1 ± 0.7
CO/C(=C\Cl)P1C=CS[SiH]1C>>COP1(=C=CCl)C=CS[SiH]1C  77.9 ± 0.8  19.3 ± 0.8
C[C@](S)(Br)[C@H]1CPSC1>>C[C-]([SH+]Br)C1CPSC1  37.1 ± 0.7  27.0 ± 0.7